Calculated relative energies of isomers, kcal/mol (electronic energies, gas phase; best shapes found; machine-learned potential, ±0.6 kcal/mol)

isomer,energy
C=N/C=C/C(=C)SCC,0.0
C=C/N=C\C(=C)SCC,3.4
CCS/C(C)=C/C1=NC1,11.3
C=C(SCC)[C@H]1[C@@H]2CN21,29.2

isomer,energy
C/N=C(\F)CC(C)(C)Cl,0.0
C/N=C(\F)C(C)(C)CCl,1.6
CN/C(F)=C/C(C)(C)Cl,10.9

isomer,energy
CC1OCN(S)[SiH2]1,0.0
CC([SiH3])N(S)C=O,3.0
CC([SiH3])O/C=N/S,20.5

isomer,energy
CC[C@H]1CCS[C@@H]1CC,0.0
CC/C=C(\CC)CCS,19.8
C=C[C@H](CC)[C@H](S)CC,20.9